Easiest reactions found, calculated (electronic energies, gas phase; products apart; closed-shell steps only)

# C=C(O)C(O)CSC=O

| product | barrier (kcal/mol) | reaction energy (kcal/mol) |
|---|---|---|
| C=C(O)[C@H]1CS[C@H](O)O1 | 49.5 ± 0.6 | 1.5 ± 0.6 |
| C=C(OC=O)C(O)CS | 50.8 ± 0.6 | 1.9 ± 0.6 |
| C=C(O)C(O)COC=S | 58.6 ± 0.6 | 12.3 ± 0.6 |
| CC(=O)C(O)CSC=O | 59.3 ± 0.6 | -11.6 ± 0.6 |
| C=C(O)C(=C)O.OC=S | 59.6 ± 0.6 | 22.5 ± 0.6 |
| C[C@]1(O)O[C@H]1CSC=O | 63.6 ± 0.7 | 7.2 ± 0.6 |
| O=C1COCSCC1O | 65.8 ± 0.7 | 0.3 ± 0.6 |
| C=C=O.O=CSCCO | 96.3 ± 0.6 | 19.0 ± 0.6 |
| C=CO.O=CCSC=O | 98.7 ± 0.6 | 20.1 ± 0.6 |

# COC/C(=C/C(C)=O)C1CC1

| product | barrier (kcal/mol) | reaction energy (kcal/mol) |
|---|---|---|
| COCC(/C=C(/C)O)=C1CC1 | 35.4 ± 0.5 | 16.7 ± 0.4 |
| C=C(C)/C(=C\C(C)=O)COC | 74.8 ± 2.0 | -7.5 ± 0.4 |
| C=O.CC(=O)/C=C(/C)C1CC1 | 74.9 ± 2.0 | 6.9 ± 0.4 |

# CC(=O)N/C=C/C=C/N

| product | barrier (kcal/mol) | reaction energy (kcal/mol) |
|---|---|---|
| C\C(O)=N/C=C/C=C/N | 45.0 ± 0.6 | 11.2 ± 0.6 |
| CC(=O)NC/C=C\C=N | 71.3 ± 0.6 | 3.7 ± 0.6 |
| C#C/C=C/N.CC(=N)O | 74.3 ± 0.6 | 45.8 ± 0.6 |
| C=C=O.N/C=C/C=C/N | 82.0 ± 0.6 | 41.9 ± 0.6 |
| C.N/C=C/C=C/N=C=O | 88.4 ± 0.6 | 16.0 ± 0.6 |

# CNC1=CCCC(C)N1

| product | barrier (kcal/mol) | reaction energy (kcal/mol) |
|---|---|---|
| C[NH2+]C1=CCCC(C)[N-]1 | 52.2 ± 0.6 | 41.1 ± 0.6 |
| C[N-]C1=CCCC(C)[NH2+]1 | 52.3 ± 0.6 | 39.2 ± 0.6 |
| C/N=C1/CCCC(C)N1 | 56.5 ± 0.6 | -7.4 ± 0.6 |
| C=CC.C=CC(=N)NC | 59.4 ± 0.7 | 31.5 ± 0.6 |
| CN[C@]12CC[C@H]1[C@@H](C)N2 | 80.9 ± 0.6 | 34.2 ± 0.6 |

# C=C(OC)OC(CO)PC

| product | barrier (kcal/mol) | reaction energy (kcal/mol) |
|---|---|---|
| C/P=C\CO.COC(C)=O | 36.1 ± 0.7 | -12.4 ± 0.7 |
| CO[C@]1(C)OC[C@@H](PC)O1 | 49.1 ± 0.7 | -21.0 ± 0.7 |
| C/P=C\CO.C=C(O)OC | 53.6 ± 0.7 | 13.6 ± 0.7 |
| C/P=C/CO.C=C(O)OC | 57.4 ± 0.7 | 12.0 ± 0.7 |
| C=C(O)OC.CP/C=C/O | 64.4 ± 0.7 | 6.5 ± 0.7 |
| CO[C@H]1COC[C@H](PC)O1 | 87.7 ± 0.7 | -8.2 ± 0.7 |
| C=COC.C=P.O=CCO | 92.2 ± 0.7 | 38.5 ± 0.7 |

# C=C(C1CC1)S(C)(=O)=O

| product | barrier (kcal/mol) | reaction energy (kcal/mol) |
|---|---|---|
| C=C(C1CC1)S(=C)(=O)O | 63.2 ± 0.6 | 47.2 ± 0.6 |
| C=C/C=C(\C)S(C)(=O)=O | 75.5 ± 0.7 | -10.9 ± 0.6 |
| CC1(C2CC2)CS1(=O)=O | 80.0 ± 2.1 | 16.5 ± 0.6 |
| C=C1C2CC2S1(C)(=O)O | 85.1 ± 0.6 | 67.6 ± 0.6 |
| C[C@]1(S(C)(=O)=O)[C@H]2C[C@H]21 | 104.5 ± 0.6 | 16.6 ± 0.6 |
| CS(=O)(O)=C1CC2CC12 | 109.6 ± 0.7 | 56.7 ± 0.6 |

# C/C=C\OCOC(CC)[SiH2]C

| product | barrier (kcal/mol) | reaction energy (kcal/mol) |
|---|---|---|
| CC[C@H](OC[C@H](C)C=O)[SiH2]C | 56.2 ± 0.8 | -14.4 ± 0.8 |
| C=CC.CC[C@H]1OCO[Si@@H]1C | 59.8 ± 0.8 | -31.4 ± 0.8 |
| C/C=C\OCO[SiH2]C(C)CC | 63.2 ± 0.8 | -30.7 ± 0.8 |
| C/C=C\OCO.CC/C=[SiH]/C | 73.1 ± 0.8 | 31.6 ± 0.8 |
| C/C=C\OC=O.CCC[SiH2]C | 81.7 ± 2.1 | -14.4 ± 0.8 |
| CC[C@H]1OCOC[C@@H](C)[Si@@H]1C | 92.7 ± 0.8 | -25.8 ± 0.8 |

# C/C=C\C=C/N

| product | barrier (kcal/mol) | reaction energy (kcal/mol) |
|---|---|---|
| CC/C=C\C=N | 33.0 ± 0.4 | 0.9 ± 0.4 |
| N/C=C\C1CC1 | 73.2 ± 0.5 | 10.6 ± 0.4 |